Calculated reaction path (electronic energies, gas phase; machine-learned potential, ±1.4 kcal/mol)

C=CC(C)(C=O)CCN=S → C=C[C@]1(C)CC=NS[C@@H]1O

Start (Å)
C -0.1 1.2 2.4
C -0.6 0.7 1.2
C 0.1 -0.3 0.4
C 1.3 -1.0 1.1
C -0.9 -1.4 0.0
O -2.1 -1.2 -0.1
C 0.6 0.3 -0.9
C -0.5 0.8 -1.9
N -0.9 -0.0 -3.0
S -0.4 -1.5 -3.1
H 0.8 0.9 2.8
H -0.7 2.0 2.9
H -1.5 1.1 0.9
H 1.0 -1.4 2.0
H 1.7 -1.8 0.5
H 2.1 -0.2 1.2
H -0.5 -2.4 -0.1
H 1.2 1.2 -0.6
H 1.2 -0.4 -1.5
H -1.4 1.1 -1.4
H -0.2 1.7 -2.4

Saddle point (Å), 19.5 kcal/mol above the start
C 0.3 0.7 2.7
C -0.3 0.6 1.5
C 0.1 -0.2 0.3
C 1.4 -1.0 0.6
C -1.0 -1.0 -0.1
O -2.1 -0.4 -0.4
C 0.4 0.8 -0.9
C -0.7 0.8 -2.0
N -0.8 -0.3 -2.9
S -0.3 -1.7 -2.3
H 1.1 0.1 2.9
H -0.2 1.3 3.4
H -1.2 1.2 1.3
H 1.1 -1.7 1.4
H 1.6 -1.6 -0.3
H 2.2 -0.4 0.9
H -1.1 -2.1 0.2
H 0.6 1.8 -0.6
H 1.3 0.4 -1.4
H -1.7 0.5 -1.3
H -0.8 1.8 -2.5

Product (Å), -35.5 kcal/mol from the start
C 0.6 0.3 2.6
C -0.2 0.5 1.6
C 0.1 -0.0 0.2
C 1.4 -0.9 0.1
C -1.1 -0.9 -0.2
O -2.3 -0.2 -0.0
C 0.1 1.1 -0.8
C 0.1 0.7 -2.3
N -0.3 -0.4 -2.8
S -1.0 -1.6 -1.8
H 1.5 -0.3 2.6
H 0.3 0.8 3.6
H -1.1 1.1 1.6
H 1.3 -1.7 0.8
H 1.6 -1.2 -0.9
H 2.2 -0.2 0.5
H -1.2 -1.8 0.5
H -0.7 1.8 -0.7
H 1.0 1.7 -0.6
H -3.0 -0.6 -0.6
H 0.6 1.4 -3.0

Bond lengths, start to saddle to product (Å; atoms in order): C8–H20 1.09, 1.26, 3.76; C5–S10 3.21, 2.33, 1.81; O6–H20 2.72, 1.39, 0.96


CCO/N=C/C(C)=N → C=C.CC(=N)CN=O (loss of ethylene)

Start (Å)
C -1.7 0.8 -2.4
C -1.9 -0.5 -1.7
O -1.5 -0.4 -0.3
N -0.2 -0.4 -0.2
C 0.2 -0.3 1.0
C 1.7 -0.2 1.3
C 2.0 0.0 2.7
N 2.6 -0.3 0.4
H -2.0 0.7 -3.4
H -0.7 1.1 -2.4
H -2.3 1.6 -1.9
H -1.3 -1.3 -2.2
H -2.9 -0.8 -1.7
H -0.5 -0.2 1.8
H 1.6 -0.8 3.4
H 1.6 1.0 3.1
H 3.1 0.1 2.9
H 2.2 -0.4 -0.5

Saddle point (Å), 63.0 kcal/mol above the start
C -1.4 0.8 -1.4
C -2.1 -0.3 -1.6
O -1.4 -1.8 -0.4
N -0.1 -1.6 -0.3
C 0.1 -0.5 0.5
C 1.5 -0.1 0.7
C 1.8 0.7 2.0
N 2.5 -0.4 -0.0
H -0.7 1.1 -2.1
H -0.5 0.3 -0.4
H -1.8 1.6 -0.8
H -1.9 -1.0 -2.4
H -3.1 -0.5 -1.1
H -0.6 -0.2 1.3
H 1.5 0.2 2.9
H 1.2 1.6 1.9
H 2.8 1.0 2.0
H 2.1 -1.0 -0.8

Product (Å), 34.9 kcal/mol from the start
C -1.8 1.5 -2.0
C -2.3 0.3 -2.0
O -1.1 -2.4 -0.1
N -0.1 -1.8 -0.3
C 0.1 -0.7 0.7
C 1.6 -0.4 0.9
C 1.9 0.5 2.1
N 2.5 -1.0 0.3
H -1.0 1.8 -2.6
H -0.3 0.2 0.2
H -2.2 2.3 -1.3
H -1.9 -0.5 -2.6
H -3.1 0.0 -1.3
H -0.4 -0.8 1.6
H 1.5 0.1 3.0
H 1.4 1.5 1.9
H 3.0 0.6 2.2
H 2.2 -1.6 -0.5

Changing bonds at start, saddle and product (Å; atoms numbered as listed): C1–H10 1.09, 1.38, 2.92; C2–O3 1.43, 2.08, 3.45; C5–H10 3.75, 1.36, 1.09